Calculated reaction energies (electronic energies, gas phase; products apart; ±0.6 kcal/mol)

reaction, reaction energy (kcal/mol)
NC[C@]1(F)P[C@H]1C=O>>NCC1(F)C=COP1,-16.4
NC[C@]1(F)P[C@H]1C=O>>NCC(F)(P)C=C=O,1.7
NC[C@]1(F)P[C@H]1C=O>>F.NCC1=PC1C=O,15.2
NC[C@]1(F)P[C@H]1C=O>>N/C=C(\F)P/C=C/O,0.4
NC[C@]1(F)P[C@H]1C=O>>F.N/C=C1\PC1C=O,10.5
C[C@]12C[C@H]1COC=N2>>C=CC/C(C)=N\C=O,-4.5
C[C@]12C[C@H]1COC=N2>>CC1=NCOCC=C1,2.0
C[C@]12C[C@H]1COC=N2>>CC1=NCOC=CC1,1.1
C[C@]12C[C@H]1COC=N2>>C/C(=N/C=O)C1CC1,1.3